Calculated reactions (gas phase, no zero-point energy; machine-learned potential)

# CO/C(CN)=C1/CN1

| product | barrier (kJ/mol) |
|---|---|
| COC1=C([NH-])C[NH2+]C1 | 172 ± 2 |
| CN=C=C(CN)OC | 245 ± 2 |
| C.NCC(=O)C1=NC1 | 264 ± 9 |
| CO[C@@]1(CN)[C@@H]2CN21 | 268 ± 2 |
| CO[C@@H]1[C@H](N)[C@]12CN2 | 298 ± 2 |


# C=CN(O)[C@@H]1O[C@@H]1F

| product | barrier (kJ/mol) |
|---|---|
| C/C=[N+](\[O-])[C@@H]1O[C@@H]1F | 130 ± 2 |
| C=CN(O)C(=O)CF | 267 ± 9 |
| C=C=[NH+][C@@H]1O[C@@H]1F.[OH-] | 367 ± 3 |